Isomers by computed energy, kcal/mol (gas phase, electronic energies; best shapes found; machine-learned potential, ±0.6 kcal/mol)

isomer,energy
C=[N+](C)/C([O-])=C(/C)C=O,0.0
C/C(C=O)=C1\OCN1C,0.6
C/C(=C/O)C12CN1CO2,23.0
C/C(=C/O)[C-]1OC=[N+]1C,41.9